Isomers, calculated energies in kcal/mol (gas phase, no zero-point energy; best shapes found; ±0.6 kcal/mol)

C/C=C/N(CN)C(C)F < C[C@@H]1C[C@@H](C)N(F)CN1 < C/C=C/C(C)N(F)CN
0.0, 25.0, 41.1